Easiest reactions found, calculated (electronic energies, gas phase; reactants and products apart; closed-shell steps only; from a machine-learned potential)

Start: C=C(N)NO.C=CCOC=S
  N/C(CCCCOC=S)=N/O   barrier 29.8 ± 0.8 kcal/mol; energy change -39.9 ± 0.8 kcal/mol  (addition)
  C=C(N)NOC(C)COC=S   barrier 56.7 ± 0.8 kcal/mol; energy change -20.4 ± 0.8 kcal/mol  (addition)

Start: C[C@H]1C[C@H](O)NO[C@@H]1N
  C[C@H]1CC=NO[C@@H]1N.O   barrier 47.7 ± 0.6 kcal/mol; energy change 5.9 ± 0.6 kcal/mol  (loss of water)
  C[C@H](C=N)C[C@H](O)NO   barrier 59.5 ± 0.6 kcal/mol; energy change 11.2 ± 0.6 kcal/mol
  C[C@H]1C=CNO[C@@H]1N.O   barrier 78.6 ± 0.6 kcal/mol; energy change 15.0 ± 0.6 kcal/mol  (loss of water)
  CC(C)C(N)ONC=O   barrier 93.0 ± 0.6 kcal/mol; energy change 0.8 ± 0.6 kcal/mol
  CCCC(O)NOC=N   barrier 105.0 ± 0.6 kcal/mol; energy change 11.7 ± 0.6 kcal/mol

Start: ClC1C[SiH2]C1.NN=C=C(N)O
  CC(Cl)C[SiH2]OC(N)=C=NN   barrier 29.8 ± 0.8 kcal/mol; energy change -50.5 ± 0.8 kcal/mol
  NN=C=C(N)CC(Cl)C[SiH2]O   barrier 48.2 ± 0.8 kcal/mol; energy change -63.0 ± 0.8 kcal/mol

Start: NO[C@H]1[C@@H](CS)[BH2-][O+]1CCl
  C=S.NOC1C[BH2-][O+]1CCl   barrier 82.1 ± 0.7 kcal/mol; energy change 28.3 ± 0.7 kcal/mol
  CCl.NOC1=[O+][BH2-]C1CS   barrier 86.2 ± 0.8 kcal/mol; energy change -8.5 ± 0.7 kcal/mol  (loss of chloromethane)

Start: CC1(C)C(O)CN1N
  CC1(C)C=CN1N.O   barrier 76.3 ± 0.6 kcal/mol; energy change 18.3 ± 0.6 kcal/mol  (loss of water)
  CC(C)N(N)CC=O   barrier 79.4 ± 0.6 kcal/mol; energy change -6.0 ± 0.6 kcal/mol

Start: CC(CN)(CCC=O)ON
  CC(O)(C=N)CCC=O.N   barrier 64.6 ± 2.1 kcal/mol; energy change -31.2 ± 0.7 kcal/mol  (loss of ammonia)
  CCC(C)(CNC=O)ON   barrier 69.6 ± 0.7 kcal/mol; energy change -14.2 ± 0.7 kcal/mol
  CC(=O)CN.NCCC=O   barrier 70.1 ± 2.1 kcal/mol; energy change -25.7 ± 0.7 kcal/mol
  CC(CN)(C/C=C/O)ON   barrier 71.7 ± 0.7 kcal/mol; energy change 9.3 ± 0.7 kcal/mol  ([1,3] hydrogen shift)
  CC(CN)(C/C=C\O)ON   barrier 74.9 ± 0.7 kcal/mol; energy change 5.8 ± 0.7 kcal/mol  ([1,3] hydrogen shift)
  C=N.CC(CCC=O)ON   barrier 108.0 ± 0.7 kcal/mol; energy change 25.2 ± 0.7 kcal/mol

Start: C=C(C)C(C)N(N)/C=C/C
  C/C=C(/C)CC(C)/C=N/N   barrier 36.2 ± 0.7 kcal/mol; energy change -12.2 ± 0.7 kcal/mol  ([3,3] sigmatropic shift)

Start: CCBC(C)(NC)OC
  CC[BH2-]C/C(=[NH+]/C)OC   barrier 32.3 ± 0.6 kcal/mol; energy change 6.8 ± 0.6 kcal/mol
  CNC(C)(OC)B(C)C   barrier 54.2 ± 0.6 kcal/mol; energy change -13.2 ± 0.6 kcal/mol
  CC[BH-](C)O/C(C)=[NH+]\C   barrier 61.0 ± 0.7 kcal/mol; energy change -39.1 ± 0.6 kcal/mol

Start: O=C=C[C@H]1O[C@@H]1O
  O=C/C=C\C(=O)O   barrier 28.9 ± 0.3 kcal/mol; energy change -39.5 ± 0.3 kcal/mol
  O=C=CC(O)C=O   barrier 43.1 ± 0.3 kcal/mol; energy change -16.4 ± 0.3 kcal/mol

Start: CCCOC(=C=O)OCC
  C=C.CCCOC(=O)C=O   barrier 31.9 ± 0.4 kcal/mol; energy change -23.3 ± 0.4 kcal/mol  (loss of ethylene)

Start: C#COPCF.C=CC(P)OC
  C=CC(OC)PC(=C)OPCF   barrier 47.0 ± 0.9 kcal/mol; energy change -47.9 ± 0.8 kcal/mol  (addition)
  C#COP(CF)[C@H](C)[C@H](P)OC   barrier 68.4 ± 0.9 kcal/mol; energy change -31.3 ± 0.8 kcal/mol  (addition)
  C#COP(CF)CCC(P)OC   barrier 71.7 ± 0.9 kcal/mol; energy change -30.2 ± 0.8 kcal/mol  (addition)

Start: CC1=C(NN(C)C)CC1
  C=NC.CC1CCC1=N   barrier 39.0 ± 0.7 kcal/mol; energy change -8.7 ± 0.6 kcal/mol
  CCC(C)=C=NN(C)C   barrier 96.2 ± 0.6 kcal/mol; energy change -3.0 ± 0.6 kcal/mol
  C=C=C(CC)NN(C)C   barrier 106.0 ± 0.6 kcal/mol; energy change 9.1 ± 0.6 kcal/mol